Loss of acetaldehyde, calculated (gas phase, electronic energies; products apart; closed-shell steps only; machine-learned potential)

(barrier, reaction energy; kcal/mol)
[BH3-][NH+](N)C(C)=O>>BNN.CC=O  23 ± 1  -2 ± 1
CC([SiH3])OO>>CC=O.O[SiH3]  25 ± 1  -80 ± 1
CC(OO)B(O)O>>CC=O.OB(O)O  26 ± 1  -72 ± 1
C=COC1(C)CNC=C1S>>CC=O.Cc1c[nH]cc1S  29 ± 1  -14 ± 1
CC(=O)C(C)OO>>CC(=O)O.CC=O  41 ± 1  -63 ± 1
CC/C=C(/C)COC(C)O>>CC/C=C(/C)CO.CC=O  46 ± 1  16 ± 1
CC(Br)OO>>CC=O.OBr  49 ± 2  -14 ± 1
CC(Cc1ccccc1)OO>>CC=O.OCc1ccccc1  49 ± 2  -40 ± 1
C=COC1(C)CS1>>C=C1CS1.CC=O  56 ± 1  16 ± 1
C=COC1(C)CS1>>CC1=CS1.CC=O  59 ± 1  36 ± 1
CC/C=C(\CO)C(C)O>>CC/C=C\CO.CC=O  88 ± 1  17 ± 1
C[C@@H](O)[C@](C)(F)CCl>>CC(F)CCl.CC=O  97 ± 1  17 ± 1